Calculated relative energies of isomers, kJ/mol (electronic energies, gas phase; best shapes found; machine-learned potential, ±3 kJ/mol)

isomer,energy
CN1C[C@]2(N)C[C@H]1CC2=O,0
C[C@H]1C[C@@]2(O)CN1CC2=N,22
CC1CC(=O)C(=N)CN1C,24
CC(CC=O)N(C)CC#N,58
CC(CC(=O)C#N)N(C)C,62
C=CCC(=O)C(=N)CNC,88
CC1=[N+](C)CC(N)=C([O-])C1,160